[R]c1ccccn1 with hydroxyborane (addition): calculated barriers for 7 substituents R (gas phase, no zero-point energy; relative to separate molecules; closed-shell steps only; lowest routes found; machine-learned potential, ±0.7 kcal/mol)

R = ethyl: BO.CCc1ccccn1 → CCC1=CC(BO)C=CN1

| R | barrier relative to R = H (kcal/mol) | reaction energy (kcal/mol) |
|---|---|---|
| H | 0.0 | -2.8 |
| chloromethyl | -0.8 | -4.0 |
| dimethylphosphino | -2.9 | -3.9 |
| nitro | +0.4 | -5.5 |
| ethyl | -0.4 | -2.4 |
| bromo | +0.8 | -1.6 |
| ethynyl | -0.7 | -4.3 |
(R = H: 60.4 kcal/mol)